Loss of hydrogen fluoride, calculated reaction energy and barrier (gas phase, no zero-point energy; products apart; closed-shell steps only; machine-learned potential, ±0.02 eV)

(reaction energy, barrier; eV)
C#COC(O)(F)CC | C#COC(=O)CC.F | 0.16 | 1.74
C=C(C(=O)F)N(C)O | C=C1C(=O)ON1C.F | 0.64 | 1.98
C[C@@H]1C(=O)[C@@H](F)N[C@@H]1C | CC1=[NH+]C=C([O-])C1C.F | 1.23 | 2.07
CC(F)C/C=C/N | C=CC/C=C/N.F | 0.77 | 2.61
C=CC(CF)/N=C/C=N | C=CC(=C)/N=C/C=N.F | 0.32 | 2.82
O=CC1(F)CC1 | F.O=C=C1CC1 | 0.96 | 3.88